Computed reactant, transition state and product (gas phase, electronic energies; ±0.5 kcal/mol)

O[C@@H]1C[C@]1([SiH3])C=S → O=CC/C([SiH3])=C\S

Start (Å)
O -2.291 0.384 -0.068
C -1.189 -0.218 0.470
C -0.192 0.503 1.260
C 0.276 0.030 -0.127
Si 1.399 -1.449 -0.201
C 0.360 1.006 -1.200
S -0.358 2.472 -1.277
H -2.072 1.307 -0.266
H -1.389 -1.257 0.687
H -0.324 1.574 1.345
H 0.262 0.011 2.107
H 1.379 -2.041 -1.552
H 2.785 -1.074 0.141
H 0.909 -2.431 0.789
H 0.945 0.695 -2.064

Saddle point (Å), 4.0 kcal/mol above the start
O -2.168 -0.717 0.847
C -0.914 -0.753 1.086
C -0.075 0.432 1.206
C 0.274 0.292 -0.272
Si 1.885 -0.480 -0.758
C -0.609 0.789 -1.213
S -2.148 1.438 -0.936
H -2.392 0.222 0.379
H -0.470 -1.743 1.148
H -0.626 1.344 1.426
H 0.784 0.289 1.854
H 2.045 -1.784 -0.074
H 3.018 0.372 -0.340
H 1.913 -0.677 -2.219
H -0.291 0.745 -2.251

Product (Å), -15.1 kcal/mol from the start
O -2.241 -0.795 1.579
C -1.060 -0.931 1.360
C -0.116 0.221 1.129
C 0.281 0.243 -0.333
Si 1.962 -0.360 -0.832
C -0.558 0.698 -1.285
S -2.181 1.322 -1.127
H -2.427 0.923 0.127
H -0.619 -1.938 1.269
H -0.611 1.148 1.422
H 0.765 0.083 1.759
H 2.157 -1.760 -0.393
H 3.005 0.455 -0.174
H 2.099 -0.271 -2.297
H -0.232 0.727 -2.318

Bond lengths, start to saddle to product (Å; atoms in order): O1-H8 0.97, 1.07, 2.26; C2-C4 1.60, 2.08, 2.46; S7-H8 2.30, 1.81, 1.34


C=C(C=O)[C@@H]1O[C@H]1C → CC(=O)/C=C(\C)C=O

Start (Å)
C 0.394 -2.202 -0.604
C -0.414 -1.263 -0.104
C -1.519 -1.638 0.817
O -1.731 -2.762 1.209
C -0.284 0.177 -0.427
O 0.722 0.534 -1.370
C 0.885 0.969 -0.016
C 0.802 2.443 0.220
H 1.187 -1.939 -1.289
H 0.244 -3.235 -0.327
H -2.169 -0.805 1.142
H -1.219 0.718 -0.553
H 1.665 0.429 0.512
H 1.721 2.932 -0.095
H 0.654 2.648 1.280
H -0.027 2.869 -0.342

Saddle point (Å), 55.3 kcal/mol above the start
C 0.715 -1.673 0.091
C -0.557 -1.047 0.020
C -1.761 -1.700 0.586
O -1.730 -2.708 1.252
C -0.633 0.224 -0.463
O 0.875 1.095 -1.943
C 0.679 0.917 -0.660
C 0.938 2.102 0.267
H 1.353 -1.694 -0.781
H 0.905 -2.412 0.859
H -2.713 -1.184 0.371
H -1.557 0.722 -0.728
H 1.386 0.048 -0.271
H 1.929 2.498 0.058
H 0.879 1.807 1.315
H 0.201 2.879 0.075

Product (Å), -28.9 kcal/mol from the start
C 0.879 -1.921 -0.079
C -0.286 -1.033 0.193
C -1.531 -1.688 0.673
O -1.638 -2.879 0.843
C -0.358 0.304 0.049
O 1.755 0.793 -0.922
C 0.726 1.207 -0.427
C 0.453 2.680 -0.272
H 0.745 -2.407 -1.047
H 0.911 -2.712 0.668
H -2.378 -1.005 0.867
H -1.293 0.789 0.311
H 1.809 -1.366 -0.106
H 1.304 3.251 -0.626
H 0.247 2.917 0.771
H -0.437 2.947 -0.845

Bond lengths, start to saddle to product (Å; atoms in order): C5-O6 1.42, 2.28, 2.38; C7-H13 1.09, 1.19, 2.81; C1-H13 3.13, 1.88, 1.08


NC[C@H]1CCON[C@@H]1CBr → C=C1CCONC1CBr.N (loss of ammonia)

Start (Å)
N -0.590 1.991 1.745
C -0.876 0.578 1.493
C 0.260 -0.098 0.726
C -0.081 -1.563 0.429
C -1.051 -1.689 -0.738
O -0.554 -0.983 -1.865
N -0.546 0.414 -1.496
C 0.579 0.634 -0.580
C 1.906 0.224 -1.208
Br 3.414 0.798 -0.123
H -0.911 2.560 0.973
H -1.097 2.309 2.558
H -0.963 0.076 2.457
H -1.821 0.430 0.964
H 1.148 -0.050 1.357
H 0.829 -2.114 0.185
H -0.509 -2.034 1.316
H -2.040 -1.303 -0.486
H -1.142 -2.723 -1.065
H -0.352 0.858 -2.387
H 0.611 1.708 -0.391
H 2.002 -0.849 -1.323
H 2.043 0.704 -2.173

Saddle point (Å), 69.7 kcal/mol above the start
N 0.042 1.490 2.335
C -0.890 0.859 1.262
C 0.099 0.026 0.504
C -0.204 -1.465 0.462
C -1.142 -1.829 -0.681
O -0.615 -1.331 -1.903
N -0.670 0.111 -1.822
C 0.381 0.560 -0.883
C 1.771 0.188 -1.391
Br 3.141 1.247 -0.496
H 0.166 2.496 2.250
H -0.189 1.252 3.296
H -1.656 0.302 1.800
H -1.356 1.683 0.723
H 0.853 0.855 1.842
H 0.719 -2.038 0.332
H -0.636 -1.795 1.412
H -2.139 -1.405 -0.528
H -1.222 -2.907 -0.827
H -0.416 0.367 -2.774
H 0.306 1.652 -0.893
H 2.020 -0.849 -1.200
H 1.894 0.407 -2.449

Product (Å), 10.3 kcal/mol from the start
N 1.105 3.556 1.598
C -0.520 0.350 1.616
C -0.420 -0.421 0.536
C -0.651 -1.907 0.553
C -1.515 -2.316 -0.634
O -0.949 -1.804 -1.830
N -1.096 -0.370 -1.759
C -0.088 0.150 -0.820
C 1.323 -0.186 -1.298
Br 2.690 0.672 -0.213
H 1.460 4.471 1.358
H 1.419 3.345 2.534
H -0.762 -0.077 2.580
H -0.358 1.419 1.566
H 1.558 2.891 0.984
H 0.305 -2.433 0.476
H -1.115 -2.203 1.493
H -2.535 -1.938 -0.533
H -1.530 -3.397 -0.765
H -0.861 -0.090 -2.706
H -0.217 1.233 -0.800
H 1.526 -1.250 -1.255
H 1.484 0.180 -2.308

Bond lengths, start to saddle to product (Å; atoms in order): N1-C2 1.46, 1.55, 3.59; C3-H15 1.09, 1.75, 3.88; N1-H15 2.71, 1.14, 1.01